Isomers by computed energy, kJ/mol (electronic energies, gas phase; best shapes found)

C1=C[SiH2]N=C1 < N#C/C=C\[SiH3] < N#CC1C[SiH2]1 < [C-]#[N+]/C=C\[SiH3] < [SiH3]N=C1C=C1 < N=C=C=C[SiH3] < N=C=CC=[SiH2] < [SiH2]=CC1C=N1
0, 60 ± 1, 85 ± 2, 150 ± 1, 216 ± 2, 220 ± 1, 229 ± 2, 312 ± 1

N[Si](O)(C=S)CCF < C=[S+][Si](N)([O-])CCF < N[Si@@]1(CCF)O[C@H]1S < O[Si@@]1(CCF)N[C@@H]1S
0, 95 ± 2, 116 ± 2, 119 ± 2

CC(=N)[C@@H]1CC[C@H](C)C1 < C=C(N)[C@@H]1CC[C@H](C)C1 < [CH-]=C([NH3+])[C@@H]1CC[C@H](C)C1
0, 18 ± 3, 312 ± 3

[C-]#[N+]C1CS1 < S=CC1C=N1 < C1=NC12CS2 < S/C=C1C=N\1 < SCC1=C=N1
0, 68 ± 1, 104 ± 1, 117 ± 2, 195 ± 2

C=C=N/N=C(\N)C(C)NC=C < C=C/N=N/C(=N)C(C)NC=C < C=C/N=C/C(C)(N)/N=N/C=C < C=C[N-]N/C(N)=C\C=[NH+]\C=C < C=C/N=N/[C@@]1(N)C[C@@H]1NC=C
0, 7 ± 3, 18 ± 3, 39 ± 3, 55 ± 3

CN(O)C(=O)CC(N)=O < CN1OCC(N)(O)C1=O < CN(O)C(=O)C(=N)CO < CN(O)C(=O)C1(N)CO1
0, 90 ± 3, 126 ± 3, 192 ± 3

CNC(=N)C=O < C/N=C(/N)C=O < CN1C(=N)C1O < C/N=C1\NC1O
0, 24 ± 2, 156 ± 2, 165 ± 2

CC/C(Cl)=C(C)/C=C/NC < C/C=C(/Cl)C(C)C/C=N/C < C/C=C(/Cl)C(C)/C=C/NC < CC[C@@]1(Cl)[C@@H](C)[C@@H]1/C=N/C < CC[C@@]1(Cl)[C@H](/C=N\C)[C@@H]1C < C/C=C(/Cl)[C@@]1(C)C[C@@H]1NC
0, 15 ± 3, 27 ± 3, 34 ± 3, 50 ± 3, 64 ± 3

N=C1NC(=S)CCC1O < NC1=NC(=S)CCC1O < N=C1N=C(S)CCC1O < NC1=NC(S)=CCC1O < NC1=C(O)CCC(S)=N1 < N[C@@]12NC(=S)CC[C@@H]1O2 < NC1=CCCC(SO)=N1 < N=C=NC(=S)CCCO
0, 28 ± 3, 41 ± 3, 55 ± 3, 58 ± 3, 75 ± 3, 97 ± 3, 135 ± 3

S[C@@H]1CN2CCOC[C@]2(S)O1 < CN1CCOCC1(S)OC=S < C[NH+]1CCOCC1([S-])OC=S < C=CN(C)C(S)(CO)OC=S
0, 43 ± 3, 93 ± 3, 95 ± 3